Calculated reactions (gas phase, no zero-point energy; relative to separate molecules; closed-shell steps only; machine-learned potential)

# CCC(O)(O)NO
→ CCC(=O)NO.O: barrier 38.4 ± 0.5 kcal/mol
→ CCNC(=O)O.O: barrier 58.5 ± 0.5 kcal/mol
→ CC/C(O)=N\O.O: barrier 58.6 ± 0.5 kcal/mol
→ CC.O=C(O)NO: barrier 79.3 ± 0.5 kcal/mol

# CC(=O)C(=O)CBO
→ C=C(OBO)C(C)=O: barrier 29.2 ± 0.6 kcal/mol
→ CC1OB(O)CC1=O: barrier 37.4 ± 0.6 kcal/mol
→ CC1(O)OBCC1=O: barrier 54.0 ± 0.6 kcal/mol
→ CC(=O)/C(O)=C/BO: barrier 61.2 ± 0.6 kcal/mol
→ CC(=O)C1CB(O)O1: barrier 61.4 ± 0.6 kcal/mol
→ C=C(O)C(=O)CBO: barrier 72.3 ± 0.6 kcal/mol
→ CC1=C(O)CB(O)O1: barrier 76.0 ± 0.6 kcal/mol

# CC#CC1CN1.N=C/C(S)=C\O
→ C/C=C(\[C@@H]1CN1)[C@@](S)(C=N)C=O: barrier 35.4 ± 0.8 kcal/mol
→ CC(=C=C1CN1)C(N)/C(S)=C\O: barrier 46.0 ± 0.8 kcal/mol

# CC(C)(S)CO.N#CCC1=CNO1
→ CC(S)(CO)CC(=N)CC1=CNO1: barrier 83.4 ± 0.9 kcal/mol

# ClC1=CCOC1
→ Clc1ccoc1.[H][H]: barrier 56.5 ± 0.4 kcal/mol
→ C=CC(Cl)C=O: barrier 63.2 ± 2.0 kcal/mol
→ C=C(Cl)CC=O: barrier 66.8 ± 2.0 kcal/mol
→ ClCC1=CCO1: barrier 98.7 ± 0.5 kcal/mol

# C/C(=N/S)NCCl
→ C=N/C(C)=N\S.Cl: barrier 33.0 ± 0.5 kcal/mol
→ C/C(N[S-])=[NH+]/CCl: barrier 46.3 ± 0.5 kcal/mol
→ C=C(NS)NCCl: barrier 60.8 ± 0.5 kcal/mol
→ C.SN=C=NCCl: barrier 99.6 ± 0.5 kcal/mol